Calculated reaction energies (electronic energies, gas phase; reactants and products apart; ±0.8 kcal/mol)

# CCSC1NS1.C[C@H]1O[C@@H]1F

| product | reaction energy (kcal/mol) | kind |
|---|---|---|
| CCSC=N.C[C@H]1OS[C@@H]1F | -11.4 |  |